[R]C1=CC(=O)OC1=O with hydrogen chloride (addition): calculated barriers for 17 substituents R (gas phase, electronic energies; relative to separate molecules; lowest routes found; from a machine-learned potential)

R = acetoxy: CC(=O)OC1=CC(=O)OC1=O.Cl → CC(=O)OC1(Cl)CC(=O)OC1=O

R,barrier / kJ/mol,reaction energy / kJ/mol
methoxy,141 ± 3,-39 ± 3
mercapto,174 ± 3,-25 ± 3
cyclopropyl,174 ± 3,-39 ± 3
acetoxy,176 ± 4,-49 ± 4
cyclobutyl,183 ± 4,-47 ± 4
isopropenyl,185 ± 3,-26 ± 3
4-(trifluoromethyl)phenyl,189 ± 5,-28 ± 5
methyl,195 ± 3,-45 ± 3
2-hydroxyethyl,195 ± 3,-43 ± 3
carboxymethyl,198 ± 4,-53 ± 4
methoxymethyl,201 ± 3,-53 ± 3
fluoro,202 ± 3,-57 ± 3
dihydroxyboryl,203 ± 3,-35 ± 3
ethynyl,206 ± 3,-27 ± 3
bromo,209 ± 3,-42 ± 3
methylsulfinyl,213 ± 3,-54 ± 3
carboxy,226 ± 3,-41 ± 3